Addition, calculated barrier and reaction energy (gas phase, electronic energies; relative to separate molecules; closed-shell steps only)

barrier, reaction energy in kJ/mol
C1CN2CC1N2.NC#CON>>N[C][C@@H](ON)N1[C@@H]2CCN1C2  151 ± 3  -90 ± 3
CC(CO)N=S.SCC1=CCO1>>C[C@@H](CO)NS[C@]1(CS)C=CO1  63 ± 9  -148 ± 9
Cn1oc(N)nc1=S.NNSCS>>CN1OC(N)=NC1(S)SCSNN  113 ± 4  -6 ± 4
C1=COPC=C1.COn1oc(S)nc1=S>>COn1oc(=S)n(C2C=COPC2)c1=S  47 ± 4  -130 ± 4
CC(C)=NO.Cl/C=C1\CN1>>CC(C)(N=O)[C@@H](Cl)[C@@H]1CN1  170 ± 3  -79 ± 3
C=[N+]=C=C(C)[O-].CC(S)ON=S>>C=N[C@@H](S[C@H](C)ON=S)C(C)=O  40 ± 4  -178 ± 4
CC(C)=NC=O.COCSP>>COCSPO/C=N\C(C)C  139 ± 3  -98 ± 3
C=C(C)CN.CN/C=C/C=N>>C=C(C)CNC(/C=C/N)NC  277 ± 3  -37 ± 3
C/C=N\C.FC1CNCN1>>CN[C@@H](C)N1CNC[C@@H]1F  177 ± 3  -69 ± 3
C=NC(=S)C=N.C[C@@H]1S[C@H]1O>>N=C/C(S)=N/CC[C@@H]1S[C@H]1O  173 ± 3  -116 ± 3
O=C1PC=C1O.O=C1[C@@H]2[C@@H](S)[C@H]12>>O=C1C(O)=CP1O[C@@H]1[C@H]2[C@H](S)[C@@H]12  158 ± 4  -112 ± 4
CC(C)=NC=O.COCSP>>COC(SP)C(C)(C)/N=C\O  205 ± 3  -64 ± 3
CC(C)=NO.Cl/C=C1\CN1>>CC(C)=NOC(Cl)[C-]1C[NH2+]1  165 ± 3  +49 ± 3
O=C=C=C=S.OC/C=C/Br>>O=C=CC(=S)C(Br)/C=C\O  166 ± 3  -95 ± 3
NC1=C(O)C1N.PC1C=CN1>>NC1=C(O[C@@H]2CN[C@@H]2P)[C@H]1N  222 ± 3  -86 ± 3
NC1=C(Cl)CO1.O=CC1=CNC1>>N[C@@]1([C@@H]2NC=C2C=O)OC[C@H]1Cl  165 ± 4  -156 ± 4
C=[N+]=C=C(C)[O-].CC(S)ON=S>>CC(=O)/C=N/CSC(C)ON=S  51 ± 4  -198 ± 4
CC(C)=NC=O.COCSP>>CC(C)/N=C\OCOCSP  254 ± 3  -24 ± 3
C/N=N\CCCl.CC1O[SiH2]S1>>CNN(CCCl)[Si@@H]1O[C@H](C)S1  141 ± 3  -203 ± 3
ClC1OCSS1.O=CC1=CNC1>>O/C=C1/CN[C@@H]1[C@@H]1O[C@@H](Cl)SS1  178 ± 4  -73 ± 4
C/C=C(\S)CBr.CN1CC(Cl)=N1>>C[C@@H](C(=S)CBr)[C@]1(Cl)CN(C)N1  98 ± 4  -76 ± 4
O=C=C=C=S.OC/C=C/Br>>O=C(C=C=S)C(Br)/C=C\O  171 ± 3  -85 ± 3
CC(Br)=C=O.PC1CCO1>>C[C@@](Br)(C=O)P[C@H]1CCO1  143 ± 3  -136 ± 3
C=NC(=S)C=N.C[C@@H]1S[C@H]1O>>C=N[C@](S)(C=N)O[C@@H]1S[C@H]1C  151 ± 3  -32 ± 3
C=C/N=C\SC.CN1N[SiH]1C>>CS/C=N\CC[Si]1(C)NN1C  160 ± 3  -135 ± 3